Loss of ketene, calculated (gas phase, no zero-point energy; products apart, ions in contact; closed-shell steps only)

(reaction energy, barrier; kcal/mol)
C=C(O)CC(=O)S → C=C(O)S.C=C=O: 33.7 ± 0.5, 43.4 ± 0.5
C#C[SiH2]C(=O)CF → C#C[SiH2]F.C=C=O: -29.5 ± 0.5, 48.3 ± 0.5
C=[N+](C)COC(C)=O → C=C=O.C=[N+](C)CO: 30.4 ± 0.6, 50.2 ± 0.6
C=C(F)OCC(CC)OC → C=C=O.CCC(CF)OC: 10.3 ± 0.7, 71.0 ± 0.7
CC(=O)C1(C)CC1 → C=C=O.CC1CC1: 32.1 ± 0.3, 88.3 ± 0.3
CC(=O)C(C)[SiH3] → C=C=O.CC[SiH3]: 29.4 ± 0.4, 91.3 ± 0.4
C=C(O)COCC → C=C=O.CCOC: 18.9 ± 0.3, 104.5 ± 0.3